Loss of water, calculated (gas phase, no zero-point energy; closed-shell steps only)

(barrier; kcal/mol)
C/N=C/NC(C)(N)O | C/N=C/N=C(/C)N.O | 43.7 ± 0.6
CO[C@](N)(O)[C@@H](C)N=O | COC(=N)C(C)N=O.O | 52.7 ± 0.6
C#CCC(C)(CC)ON(C)O | C#CCC(C)(CC)ON=C.O | 53.0 ± 0.8
C#C[C@H]1CP[C@H](O)O1 | C#CC1CP=CO1.O | 53.2 ± 0.6
C=C(OC)C(CO)C(=O)CO | C=C(OC)C(=C)C(=O)CO.O | 55.3 ± 0.4
CC(O)CCSO | CC(O)CC=S.O | 58.3 ± 0.5
CC(O)CCSO | CC1CCSO1.O | 58.6 ± 2.1
C=N[C@](C)(O)[C@@H](C)NO | C=NC(C)(O)C(C)=N.O | 58.7 ± 0.6
CCN(O)CNC | CC/N=C/NC.O | 61.5 ± 0.5
CCN(O)CNC | C/C=N\CNC.O | 65.9 ± 0.5
C/N=C\[C@H](O)[C@@H](C)BN | C=N/C=C/C(C)BN.O | 66.3 ± 0.6
C=C/C(=C/C)C(C)O | C=CC(C=C)=CC.O | 67.4 ± 0.4
CCC#CC(O)CS | CCC#C/C=C/S.O | 68.2 ± 0.6
C=C=C(CCO)NC | C=C=C(C=C)NC.O | 70.4 ± 0.6
C=C(O)C(Cl)CO | C=C=C(Cl)CO.O | 84.0 ± 0.5